Lowest calculated barriers found (gas phase, no zero-point energy; reactants and products apart)

# C#N.Fc1ccc(CBr)cc1
  F[C@]12C=C[C@](CBr)(C=C1)N=C2   barrier 43 ± 1 kcal/mol, ΔE = 22 ± 1 kcal/mol  ([4+2] cycloaddition)
  F[C@]12C=C[C@](CBr)(C=C1)C=N2   barrier 45 ± 1 kcal/mol, ΔE = 21 ± 1 kcal/mol  ([4+2] cycloaddition)
  FC1=C[C@@H]2N=C[C@H]1C=C2CBr   barrier 46 ± 1 kcal/mol, ΔE = 24 ± 1 kcal/mol  ([4+2] cycloaddition)
  FC1=C[C@@H]2C=N[C@H]1C=C2CBr   barrier 47 ± 1 kcal/mol, ΔE = 24 ± 1 kcal/mol  ([4+2] cycloaddition)
  N=CC1C=C(F)C=C/C1=C/Br   barrier 50 ± 1 kcal/mol, ΔE = 22 ± 1 kcal/mol  (addition)
  N#C[C@]1(CBr)C=C[C@@H](F)C=C1   barrier 57 ± 1 kcal/mol, ΔE = 12 ± 1 kcal/mol  (addition)
  C=NC1C=C(F)C=C/C1=C/Br   barrier 57 ± 1 kcal/mol, ΔE = 30 ± 1 kcal/mol  (addition)
  N#C[C@]1(F)C=C[C@@H](CBr)C=C1   barrier 58 ± 1 kcal/mol, ΔE = 12 ± 1 kcal/mol  (addition)

* * *

# C=CC(=C)C.FCBr
  C=CC(C)(Br)CCF   barrier 46 ± 1 kcal/mol, ΔE = -23 ± 1 kcal/mol
  C/C(=C\CBr)CCF   barrier 46 ± 1 kcal/mol, ΔE = -24 ± 1 kcal/mol
  CC(C)=CCC(F)Br   barrier 55 ± 2 kcal/mol, ΔE = -26 ± 1 kcal/mol  (addition)
  C/C=C(/C)CC(F)Br   barrier 56 ± 2 kcal/mol, ΔE = -26 ± 1 kcal/mol  (addition)
  C=C(C)[C@@H](C)[C@@H](F)Br   barrier 57 ± 2 kcal/mol, ΔE = -25 ± 1 kcal/mol  (addition)
  C=C(C)C(CF)CBr   barrier 78 ± 2 kcal/mol, ΔE = -23 ± 1 kcal/mol
  C=C[C@@H](C)C[C@@H](F)Br   barrier 83 ± 1 kcal/mol, ΔE = -23 ± 1 kcal/mol  (addition)

* * *

# CC(=O)C1CCSSC1
  C=C(CC[SH]=S)C(C)=O   barrier 54 ± 1 kcal/mol, ΔE = 36 ± 1 kcal/mol
  C/C(O)=C1/CCSSC1   barrier 72 ± 1 kcal/mol, ΔE = 10 ± 1 kcal/mol  ([1,3] hydrogen shift)
  CC(=O)C(C=S)CCS   barrier 77 ± 2 kcal/mol, ΔE = 24 ± 1 kcal/mol
  CC(=O)C(CS)CC=S   barrier 78 ± 2 kcal/mol, ΔE = 23 ± 1 kcal/mol
  C[C@@]1(O)[C@@H]2CCSS[C@@H]21   barrier 78 ± 2 kcal/mol, ΔE = 23 ± 1 kcal/mol
  C=CC(CSS)C(C)=O   barrier 78 ± 2 kcal/mol, ΔE = 20 ± 1 kcal/mol
  CC(=O)[C@@H]1CCS[C@H]1S   barrier 89 ± 1 kcal/mol, ΔE = 6 ± 1 kcal/mol
  CC(=O)[C@@H]1CSS[C@H]1C   barrier 90 ± 1 kcal/mol, ΔE = 3 ± 1 kcal/mol

* * *

# Cl.[SiH3]CBr
  Cl[SiH2]CBr.[H][H]   barrier 34 ± 1 kcal/mol, ΔE = -20 ± 1 kcal/mol
  CBr.[SiH3]Cl   barrier 46 ± 1 kcal/mol, ΔE = -24 ± 1 kcal/mol